Calculated reactions, lowest barriers found (electronic energies, gas phase; relative to the pair in contact; products in contact; machine-learned potential, ±2 kJ/mol)

reaction, barrier, reaction energy (kJ/mol)
CP(C)CBr.[BH4-]>>B.CP(C)C.[Br-],65,-79
CP(C)CBr.[BH4-]>>B.C.C=PC.[Br-],340,24